Easiest reactions found, calculated (gas phase, no zero-point energy; products apart)

Start: C=C(Cl)C(F)CS
1. C/C(Cl)=C/F.C=S; ΔE = 29 ± 1 kcal/mol, activation energy 44 ± 1 kcal/mol
2. C=C(Cl)/C=C/S.F; ΔE = 9 ± 1 kcal/mol, activation energy 65 ± 1 kcal/mol
3. C=C=C(F)CS.Cl; ΔE = 34 ± 1 kcal/mol, activation energy 82 ± 1 kcal/mol
4. C=C(F)C(=C)Cl.S; ΔE = 18 ± 1 kcal/mol, activation energy 82 ± 1 kcal/mol

* * *

Start: N=C1COC12CCS2
1. N=C1C[O+]=C1CC[S-]; ΔE = 41 ± 2 kcal/mol, activation energy 43 ± 2 kcal/mol
2. N=C(CO)C1=CCS1; ΔE = -10 ± 1 kcal/mol, activation energy 56 ± 1 kcal/mol
3. C=C.N=C1COC1=S; ΔE = 20 ± 1 kcal/mol, activation energy 58 ± 2 kcal/mol
4. N=C1CSCCC1=O; ΔE = -36 ± 1 kcal/mol, activation energy 59 ± 2 kcal/mol
5. NC1=C(CC=S)OC1; ΔE = 13 ± 1 kcal/mol, activation energy 66 ± 2 kcal/mol
6. N#CCOC1CCS1; ΔE = -14 ± 1 kcal/mol, activation energy 84 ± 1 kcal/mol
7. COC1(C#N)CCS1; ΔE = -14 ± 1 kcal/mol, activation energy 86 ± 1 kcal/mol